Calculated reactions, lowest barriers found (electronic energies, gas phase; products apart; closed-shell steps only; ±0.5 kcal/mol)

From C=CP(C)(C)=O

| product | reaction energy (kcal/mol) | barrier (kcal/mol) |
|---|---|---|
| C=CP(=C)(C)O | +36.9 | 57.5 |
| C=C=P(C)(C)O | +48.8 | 61.9 |
| C#C.CP(C)O | +55.8 | 74.4 |
| CC1CP1(C)=O | +16.6 | 80.9 |

From COC(=O)/C=C\C(F)F

| product | reaction energy (kcal/mol) | barrier (kcal/mol) |
|---|---|---|
| CO.O=C=CC=C(F)F | +43.2 | 73.2 |

From CS(=O)(=O)/C=C/OO

| product | reaction energy (kcal/mol) | barrier (kcal/mol) |
|---|---|---|
| CS(=O)(O)=CC1OO1 | +40.9 | 58.4 |
| C=S(=O)(O)/C=C/OO | +47.8 | 63.3 |
| CS(=O)(O)=C=COO | +50.8 | 66.1 |